Loss of methanethiol, calculated reaction energy (gas phase, no zero-point energy; products apart; closed-shell steps only; machine-learned potential, ±0.5 kcal/mol)

reaction energy in kcal/mol
CSSCCC#N → CS.N#CCC=S: 31.6
CSSCC(N)=O → CS.NC(=O)C=S: 29.6
CC#CCSSC → CC#CC=S.CS: 26.6
CSSCCCl → CS.S=CCCl: 31.0
C=CCCSSC → C=CCC=S.CS: 28.6
CSSCCC(C)=O → CC(=O)CC=S.CS: 30.0